Computed reactant, transition state and product (gas phase, electronic energies; from a machine-learned potential, ±0.02 eV)

NCBc1cccs1 → C=[NH+][BH2-]c1cccs1

Start (Å)
B 0.18 -0.81 1.10
C 1.35 0.03 1.71
C -0.29 -0.57 -0.34
C 0.30 0.17 -1.35
C -0.43 0.17 -2.56
C -1.58 -0.57 -2.47
S -1.76 -1.25 -0.92
N 0.55 1.14 2.31
H -0.45 -1.53 1.81
H 1.92 -0.44 2.51
H 2.06 0.47 1.01
H 1.24 0.68 -1.22
H -0.12 0.68 -3.46
H -2.32 -0.74 -3.24
H -0.07 0.79 3.03
H -0.03 1.59 1.60

Saddle point (Å), 1.97 eV above the start
B 0.08 -0.56 1.31
C 1.55 0.19 1.70
C -0.35 -0.36 -0.19
C 0.32 0.15 -1.28
C -0.45 0.16 -2.47
C -1.70 -0.36 -2.29
S -1.94 -0.84 -0.67
N 0.52 0.87 2.27
H 0.17 -1.59 1.91
H 2.19 -0.37 2.38
H 1.99 0.54 0.77
H 1.33 0.51 -1.23
H -0.08 0.52 -3.42
H -2.47 -0.50 -3.03
H -0.77 -0.10 2.10
H 0.17 1.59 1.64

Product (Å), +0.07 eV from the start
B 0.02 -0.62 1.28
C 1.69 1.14 2.14
C -0.46 -0.53 -0.24
C 0.21 -0.80 -1.41
C -0.52 -0.53 -2.59
C -1.77 -0.03 -2.32
S -2.03 0.07 -0.64
N 0.55 0.84 1.66
H 0.96 -1.36 1.44
H 2.39 0.34 2.32
H 1.95 2.17 2.36
H 1.22 -1.20 -1.40
H -0.15 -0.69 -3.59
H -2.54 0.25 -3.03
H -0.89 -0.81 2.05
H -0.08 1.61 1.48

Bond lengths, start to saddle to product (Å; atoms in order): B1–C2 1.56, 1.70, 2.57; N8–H15 1.01, 1.63, 2.23; B1–N8 2.32, 1.78, 1.60; B1–H15 2.52, 1.25, 1.21